Computed reactions and their energies (gas phase, electronic energies; products apart; ±0.6 kcal/mol)

Reactant: C=C1SC(O)CC1=S
Product: OC1CC2=C(CS2)S1
Reaction energy: +13.9 kcal/mol

Reactant: C=C1SC(O)CC1=S
Product: CC(=S)C(=S)CC=O
Reaction energy: +9.6 kcal/mol

Reactant: C=C1SC(O)CC1=S
Product: C=C(S)C(=S)CC=O
Reaction energy: +12.4 kcal/mol

Reactant: C=C1SC(O)CC1=S
Product: C=C1SC=CC1=S.O
Reaction energy: +4.4 kcal/mol

Reactant: C=C1SC(O)CC1=S
Product: C=C(S)C(=S)/C=C/O
Reaction energy: +15.8 kcal/mol

Reactant: C=C1SC(O)CC1=S
Product: CC(=S)C(=S)/C=C/O
Reaction energy: +12.1 kcal/mol

Reactant: C=C1SC(O)CC1=S
Product: C=C(SC=O)C(C)=S
Reaction energy: +8.3 kcal/mol